Calculated relative energies of isomers, kJ/mol (electronic energies, gas phase; best shapes found; ±2 kJ/mol)

CC1=NCSC1=N < C/C(C#N)=N/CS < C/C(C#N)=N\CS < CC(=C=N)/N=C/S < CC(=C=N)N1CS1
0, 69, 81, 167, 251